Addition, calculated (gas phase, electronic energies; relative to separate molecules; closed-shell steps only; from a machine-learned potential, ±3 kJ/mol)

barrier, reaction energy in kJ/mol
C=C1CN=C1N.O=NC(=O)Cl>>C=C1C=NC1(N)ONC(=O)Cl  87  -137
CN(C)/C=C/CN.P>>CN(C)C(P)CCN  151  -78
C=C(C)C=C=O.c1cc[nH]c1>>CC(C)=CC(=O)c1cc[nH]c1  159  -134
COc1ccc(/C=C/N(C)C)cc1.S>>CO[C@@]1(S)C=C[C@@H](/C=C/N(C)C)C=C1  206  +89
CC(C)(C)C=C=O.c1cc[nH]c1>>CC(C)(C)/C=C(\O)C1C=CN=C1  181  +4
C=CN(C)C.O=C=CC(F)(F)F>>CN(C)CCC(=C=O)C(F)(F)F  299  -78